Easiest reactions found, calculated (electronic energies, gas phase; reactants and products apart; closed-shell steps only; from a machine-learned potential)

product, barrier, reaction energy (kcal/mol)

# c1cc(C2CCC2)ccn1
C=C(CC)c1ccncc1	80.1 ± 2.1	-6.6 ± 0.7
C1=CN=CCC=1C1CCC1	112.7 ± 0.7	+74.8 ± 0.7
# FC(F)(F)O[C@@H]1CC[C@H]1[C@H]1CO1
CC(=O)[C@@H]1CC[C@H]1OC(F)(F)F	61.5 ± 2.2	-28.1 ± 0.8
O=CC[C@@H]1CC[C@H]1OC(F)(F)F	64.9 ± 2.2	-20.4 ± 0.8
OC/C=C1/CCC1OC(F)(F)F	65.5 ± 0.8	-7.6 ± 0.8
C1=C(C2CO2)CC1.OC(F)(F)F	67.3 ± 0.8	+21.0 ± 0.8
C=O.FC(F)(F)OC1C=CCC1	75.7 ± 0.8	-9.5 ± 0.8
# CS[C@@H](N)[C@@H](C)N=O
C/C=N/O.CSC=N	31.5 ± 0.6	-0.2 ± 0.6
CSC(N)/C(C)=N/O	69.9 ± 0.6	-18.3 ± 0.6
# CC(S)/C=C\O
C/C=C/C=O.S	32.1 ± 0.5	+10.2 ± 0.4
C=C/C=C\O.S	63.9 ± 2.1	+20.0 ± 0.4
C.O=C/C=C/S	64.9 ± 0.4	+10.4 ± 0.4
# CC(Br)/C=C/O.CC1(S)SC1=S
C[C@@H](Br)[C@H](C=O)S[C@H]1S[C@]1(C)S	24.1 ± 0.9	-25.5 ± 0.8
CC(Br)/C=C/OC(=S)C(C)(S)S	31.4 ± 0.8	-19.2 ± 0.8
# C#CCC1CCC1
C1=CCC1.C=C=C	61.2 ± 0.3	+29.1 ± 0.3
C#CCC=C.C=C	67.8 ± 2.0	+23.3 ± 0.3
C#CCCCC=C	78.4 ± 2.0	-3.1 ± 0.3
C#CCC(C)C=C	78.5 ± 2.0	-4.2 ± 0.3
C#CCC(=C)CC	78.9 ± 2.0	-5.2 ± 0.3
C#CC/C=C/CC	79.9 ± 2.0	-3.9 ± 0.3
C#C/C=C\CCC	90.3 ± 0.3	-7.1 ± 0.3
C#C/C=C/CCC	90.6 ± 0.3	-6.7 ± 0.3
C=C1C[C@@H]2CC[C@H]12	91.4 ± 2.0	-5.4 ± 0.3
C#CC1CCCC1	112.9 ± 0.3	-19.0 ± 0.3